Calculated reactions (gas phase, electronic energies; ±3 kJ/mol)

**C=N[C@@]1(C)C[C@@H](F)C=N1**
- C#N.CC1=NCC(F)C1: activation energy 179 kJ/mol  (loss of hydrogen cyanide)
- C.C=NC1=NC=C(F)C1: activation energy 327 kJ/mol  (loss of methane)
- [C-]#[N+]C(C)(CCF)N=C: activation energy 338 kJ/mol